Calculated reactions (electronic energies, gas phase; relative to separate molecules; ±0.8 kcal/mol)

FC(/N=[CH:2]\F)=[O:1].N[NH:3][C:4]1(O)C[O:5]1 → N/[N:3]=[C:4](\O)C[O:5][CH:2](F)/N=C(/F)[OH:1] (two become one): broken N3–H6, C4–O5; formed O1–H6, C2–O5; Ea = -1 kcal/mol

N[NH:3]C1(O)CO1.O=[C:1](/N=C\F)[F:2] → N[N:3](C1(O)CO1)[C:1](=O)/N=C\F.[FH:2] (exchange): broken C1–F2, N3–H4; formed C1–N3, F2–H4; Ea = 30 kcal/mol